Hydrogen transfer between molecules: 6 computed examples (gas phase, no zero-point energy; relative to the pair in contact; products in contact; ±0.03 eV)

(reaction energy; eV)
CC(=O)[O-].O=C(F)Cc1cccs1 → CC(=O)O.[O-]/C(F)=C/c1cccs1: 0.12
C=CCCC(=O)F.[C-]#N → C#N.C=CC/C=C(/[O-])F: 0.44
CC(=O)[O-].COCCC(=O)F → CC(=O)O.COC/C=C(/[O-])F: 0.52
CC(=O)[O-].O=C(F)CCF → CC(=O)O.[O-]/C(F)=C\CF: 0.38
CCC(=O)F.C[S-] → C/C=C(\[O-])F.CS: 0.41
CC(=O)OCC(=O)F.CC(=O)[O-] → C=C([O-])OCC(=O)F.CC(=O)O: 0.47